Computed reactions, easiest found (gas phase, electronic energies; products apart; ±1.5 kJ/mol)

# [BH3-]N(C)C#[NH+]
1. BN(C)C=N; activation energy 67 kJ/mol   ΔE -174 kJ/mol  ([1,3] hydrogen shift)
2. BN(C)[C]N; activation energy 179 kJ/mol   ΔE -35 kJ/mol  ([1,4] hydrogen shift)
3. BN=C=N.C; activation energy 296 kJ/mol   ΔE -100 kJ/mol  (loss of methane)